Calculated relative energies of isomers, kcal/mol (electronic energies, gas phase; best shapes found; ±0.4 kcal/mol)

O[C@@H]1CCN[C@@H]1Cl  0.0
CCNCC(=O)Cl  2.7
CNCCC(=O)Cl  2.9
OC1(Cl)CCNC1  3.2

[O-]c1cccc(CCO)c1  0.0
OC[CH-]c1cccc(O)c1  28.0
OCCc1[c-]c(O)ccc1  29.7
OCCc1cc[c-]c(O)c1  38.4
OCCc1[c-]ccc(O)c1  41.4
OCCc1c[c-]cc(O)c1  48.7
O[CH-]Cc1cccc(O)c1  61.5